Reactions found by calculation (gas phase, no zero-point energy; products apart; ±0.6 kcal/mol)

C[C:2](N)(C=[CH2:1])[O:3]C(F)=[CH2:4]>>C/[C:2](N)=C\[CH2:1][CH2:4]C(F)=[O:3]
broken C2–O3; formed C1–C4
Ea = 12.2 kcal/mol; ΔE = -32.4 kcal/mol

C=C[C:1](C)([NH2:2])[O:3]C(F)=[CH2:4]>>C=C[C:1](C)=[NH:2].FC(=[O:3])[CH3:4]
broken C1–O3, N2–H5; formed C4–H5
Ea = 16.3 kcal/mol; ΔE = -14.3 kcal/mol

C=C[C:1](C)([NH2:2])[O:3]C(=C)F>>C=C(F)[OH:3].C=C[C:1](C)=[NH:2]
broken C1–O3, N2–H4; formed O3–H4
Ea = 26.5 kcal/mol; ΔE = 10.8 kcal/mol

C=[CH:1][C:2](C)(N)[O:3]C(F)=[CH2:4]>>C=[C:1]=[C:2](C)N.FC(=[O:3])[CH3:4]
broken C1–H5, C2–O3; formed C4–H5
Ea = 32.6 kcal/mol; ΔE = 4.4 kcal/mol

C=C(F)[O:3][C:2](C)(N)[CH:1]=C>>C=C(F)[OH:3].C=[C:1]=[C:2](C)N
broken C1–H4, C2–O3; formed O3–H4
Ea = 39.6 kcal/mol; ΔE = 29.5 kcal/mol